[1,2] hydrogen shift: 6 computed examples (gas phase, electronic energies; closed-shell steps only)

(reaction energy; kcal/mol)
- COC(=O)OCc1ccncc1 → COC(=O)OCc1c[c-][nH+]cc1: 43.4 ± 0.8
- C/C(=C/CN=N)N=O → C/C(CC=[N+]=N)=N/[O-]: 22.9 ± 2.1
- C=C/C([BH2-]Br)=[O+]/COC → C=CC(BBr)OCOC: -9.2 ± 0.6
- O=C(OCc1cccs1)OCC(F)(F)F → O=C(OCc1cc[c-][sH+]1)OCC(F)(F)F: 82.5 ± 1.1
- CCC(C)(F)N(C)CN → [CH2-][NH+](CN)C(C)(F)CC: 60.8 ± 0.6
- CP1C=NCC1CCl → CP1C=[NH+][CH-]C1CCl: 28.1 ± 0.6